[1,4] hydrogen shift, calculated (gas phase, electronic energies; closed-shell steps only; from a machine-learned potential)

barrier in kcal/mol
- C=CC[OH2+] → C[CH+]CO: 28.7 ± 0.2
- CC(F)=C=C(C)N(C)O → C/C(F)=C\C(C)=[N+](/C)[O-]: 61.2 ± 2.1
- [OH2+]Cc1cccs1 → OCc1ccc[sH+]1: 20.5 ± 0.5
- C=C1C[NH+]=CC([O-])=C1C → C=C1CNC=C(O)C1=C: 31.8 ± 0.7
- COCPO/C(N)=N\O → COC[P-]O/C(N)=[NH+]/O: 51.5 ± 0.7
- CC1=N[C]OCN1 → CC1=NCOC=N1: 60.4 ± 0.5
- C=C1C(P)=CSC1N → CC1=C([PH-])C=[S+]C1N: 53.8 ± 0.6
- C=C1C[NH+]=CC([O-])=C1C → C=C1CN=CC(O)=C1C: 89.7 ± 0.7
- C=C=C(N)C(=O)N=N → C=C=C([NH-])C(O)=[N+]=N: 43.8 ± 2.1
- N#CC[OH2+] → [NH+]#CCO: 38.3 ± 0.3
- [OH2+]Cc1ccncc1 → OCC1=CC=[N+]=CC1: 23.3 ± 0.6
- O=C(O)C[OH2+] → O=C([OH2+])CO: 16.0 ± 0.2